Calculated reactions (gas phase, electronic energies; reactants and products apart; ±0.6 kcal/mol)

N/C=C\C1=C(N)[CH2:1][N:2]1[SiH3] → N/C=C\C(C(N)=[CH2:1])=[N:2]\[SiH3] (ring opening): broken C1–N2; barrier 31.1 kcal/mol, energy change -21.2 kcal/mol

N/[CH:1]=C\C1=C([NH2:2])CN1[SiH3] → N[CH2:1]/C=C1\C(=[NH:2])CN1[SiH3] ([1,5] hydrogen shift): broken N2–H3; formed C1–H3; barrier 43.5 kcal/mol, energy change 0.2 kcal/mol

N/C=C\C1=[C:1](N)CN1[SiH3:2] → N/C=C\[C-]1[N+](=[SiH2:2])C[CH:1]1N ([1,4] hydrogen shift): broken Si2–H3; formed C1–H3; barrier 49.7 kcal/mol, energy change 16.9 kcal/mol

[SiH3]N1C[C:2]([NH2:3])=C1/C=C\[NH2:1] → [SiH3]N1C[CH:2]([NH2:3])/C1=C\C=[NH:1] (rearrangement): broken N1–H4, N3–H5; formed C2–H5, N3–H4; barrier 63.1 kcal/mol, energy change -5.0 kcal/mol


C[C@H]1C[P:1]([SH:2])[C@@H:3]1C → CC(C[P:1]=[S:2])[CH2:3]C (rearrangement): broken P1–C3, S2–H4; formed C3–H4; barrier 53.5 kcal/mol, energy change -0.1 kcal/mol

C[C@@H]1[C@@H](C)[P:2]([SH:3])[CH2:1]1 → CC(C(C)[P:2]=[S:3])[CH3:1] (rearrangement): broken C1–P2, S3–H4; formed C1–H4; barrier 54.1 kcal/mol, energy change -0.4 kcal/mol

C[C@H:1]1[CH2:2][P:3](S)[C@@H:4]1C → C/[CH:1]=[CH:4]/C.S[P:3]=[CH2:2] (retro-[2+2] cycloaddition): broken C1–C2, P3–C4; barrier 59.0 kcal/mol, energy change 29.8 kcal/mol

C[C@@H]1[C@@H:1](C)[CH2:2][P:3]1S → CC([C:1](C)=[CH2:2])[PH:3]S (rearrangement): broken C1–H4, C2–P3; formed P3–H4; barrier 62.0 kcal/mol, energy change 7.5 kcal/mol


C1C2N1C[PH:1]2.C=CC[C:2]#[C:3]S → C=CC/[CH:2]=[C:3](\S)[P:1]1CN2CC21 (addition): broken P1–H4; formed P1–C3, H4–C2; barrier 40.9 kcal/mol, energy change -42.9 kcal/mol

C1C2N1C[PH:1]2.SC#CC[CH:3]=[CH2:2] → SC#CC[C@H:3]([P:1]1CN2C[C@@H]21)[CH3:2] (addition): broken P1–H4; formed P1–C3, H4–C2; barrier 67.2 kcal/mol, energy change -29.1 kcal/mol